[1,5] shift of a group, calculated (gas phase, no zero-point energy; closed-shell steps only; ±2 kJ/mol)

(barrier, reaction energy; kJ/mol)
O=N/C(S)=C1\CO1 → O=C1CON=C1S: 81, -226
CC1C=CC=N1 → CC1C=CN=C1: 178, 15
C=C1C(P)=CSC1N → NC1C/C1=C(\P)C=S: 233, 159
C=C=C1CCOC1=C=CO → C#CC1=C(C(=C)O)CCO1: 237, -81
CC(C)c1ccnn1C → CC(C)C1(C)C=CN=N1: 277, 98
C=CC(N=O)=C(CC)CC → C=C(CC)/C(=C\CC)N=O: 294, -7